Calculated barriers (gas phase, no zero-point energy; closed-shell steps only)

C[C@@H]1OC[C@:1]1([CH3:2])[O:3]C#[N:4]>>C(=[O:3])=[NH:4].CC1OC[C:1]1=[CH2:2]
broken C1–O3, C2–H5; formed N4–H5
barrier 37.3 ± 0.7 kcal/mol

C[C@@H]1O[CH2:1][C@:2]1(C)[O:3]C#[N:4]>>C(=[O:3])=[NH:4].CC1O[CH:1]=[C:2]1C
broken C1–H5, C2–O3; formed N4–H5
barrier 38.8 ± 0.7 kcal/mol

C[C@@H]1OC[C@:1]1([CH3:2])[O:3]C#N>>CC1OC[C:1]1=[CH2:2].N#C[OH:3]
broken C1–O3, C2–H4; formed O3–H4
barrier 56.4 ± 0.7 kcal/mol

C[C@]1(OC#N)C[O:3][C@H:2]1[CH3:1]>>CC(C[OH:3])(OC#N)[CH:2]=[CH2:1]
broken C1–H4, C2–O3; formed O3–H4
barrier 64.6 ± 0.6 kcal/mol

C[C@@H:1]1[O:2][CH2:3][C@:4]1(C)OC#N>>C[C:4](OC#N)=[CH2:3].C[CH:1]=[O:2]
broken C1–C4, O2–C3
barrier 70.4 ± 0.6 kcal/mol

C[C:1](=[NH:2])[O:3]C1=[CH:4]OC2CN12>>C1C2O[CH2:4]C(=[O:3])N12.C[C:1]#[N:2]
broken C1–O3, N2–H5; formed C4–H5
barrier 29.8 ± 0.8 kcal/mol

CC(=N)OC1=C[O:1][CH:2]2[CH2:3][N:4]12>>CC(=N)O/C(C=[O:1])=[N:4]/[CH:2]=[CH2:3]
broken O1–C2, C3–N4
barrier 32.7 ± 2.1 kcal/mol

N=[C:2]([CH3:1])[O:3]C1=[CH:4]OC2CN12>>C1C2O[CH2:4]C(=[O:3])N12.N=[C:2]=[CH2:1]
broken C1–H5, C2–O3; formed C4–H5
barrier 62.0 ± 0.8 kcal/mol

N=[C:2]([CH3:1])[O:3]C1=COC2CN12>>C1=C([OH:3])N2CC2O1.N=[C:2]=[CH2:1]
broken C1–H4, C2–O3; formed O3–H4
barrier 68.1 ± 0.7 kcal/mol

CS(=O)(=O)OCc1cc[c:1]([N+:2]([O-])=[O:3])cc1>>CS(=O)(=O)OCc1cc[c:1]([O:3][N:2]=O)cc1
broken C1–N2; formed C1–O3
barrier 64.3 ± 1.1 kcal/mol

O=[N+]([O-])c1ccc(COS(=O)([CH3:1])=[O:2])cc1>>O=[N+]([O-])c1ccc(COS(=O)(=[CH2:1])[OH:2])cc1
broken C1–H3; formed O2–H3
barrier 68.6 ± 1.1 kcal/mol

C/[CH:1]=[C:2](/C#N)[SH:3]>>C[C@@H:1]1[C@H:2](C#N)[S:3]1
broken S3–H4; formed C1–S3, C2–H4
barrier 59.0 ± 2.1 kcal/mol

C/[CH:1]=C(/C#N)[SH:2]>>C[CH2:1]C(C#N)=[S:2]
broken S2–H3; formed C1–H3
barrier 65.0 ± 0.4 kcal/mol

C/C=C(/[C:2]#[N:1])[SH:3]>>C/C=C1/[C:2](=[NH:1])[S:3]1
broken S3–H4; formed N1–H4, C2–S3
barrier 67.2 ± 0.4 kcal/mol

S/C(C#[N:2])=C\[CH3:1]>>SC(=C=[NH:2])C=[CH2:1]
broken C1–H3; formed N2–H3
barrier 94.0 ± 0.4 kcal/mol

C/[CH:1]=C(\S)[C:3]#[N:2]>>C[C:1]1=C(S)[C:3]1=[NH:2]
broken C1–H4; formed C1–C3, N2–H4
barrier 110.0 ± 0.4 kcal/mol